Easiest reactions found, calculated (gas phase, no zero-point energy; relative to separate molecules; products apart, ions in contact; closed-shell steps only)

{
 "reactant": "C#CC[O-]",
 "reactions_kj_mol": [
  {
   "product": "C=O.[C-]#C",
   "barrier": 55,
   "reaction_energy": 52,
   "error": 1,
   "type": "dissociation"
  },
  {
   "product": "[CH-]=CC=O",
   "barrier": 127,
   "reaction_energy": -55,
   "error": 1,
   "type": "[1,2] hydrogen shift"
  },
  {
   "product": "[C-]#CCO",
   "barrier": 179,
   "reaction_energy": -4,
   "error": 1
  },
  {
   "product": "[C-]1=COC1",
   "barrier": 187,
   "reaction_energy": 92,
   "error": 1,
   "type": "ring closure (ring of 4)"
  },
  {
   "product": "[O-]C1=CC1",
   "barrier": 204,
   "reaction_energy": -42,
   "error": 8
  },
  {
   "product": "[CH-]=C=CO",
   "barrier": 206,
   "reaction_energy": 39,
   "error": 1,
   "type": "[1,2] hydrogen shift"
  }
 ]
}
{
 "reactant": "N#CCC[O-]",
 "reactions_kj_mol": [
  {
   "product": "N#C[CH-]CO",
   "barrier": 112,
   "reaction_energy": 4,
   "error": 2,
   "type": "[1,3] hydrogen shift"
  },
  {
   "product": "C1CO1.[C-]#N",
   "barrier": 158,
   "reaction_energy": 97,
   "error": 2,
   "type": "loss of cyanide"
  },
  {
   "product": "C=C.N#C[O-]",
   "barrier": 170,
   "reaction_energy": -73,
   "error": 2,
   "type": "loss of ethylene"
  },
  {
   "product": "N#CC[CH-]O",
   "barrier": 250,
   "reaction_energy": 144,
   "error": 2,
   "type": "[1,2] hydrogen shift"
  }
 ]
}
{
 "reactant": "C=CC(N)=C=C(F)CO",
 "reactions_kj_mol": [
  {
   "product": "C=CC(=N)C#CCO.F",
   "barrier": 116,
   "reaction_energy": 45,
   "error": 3,
   "type": "loss of hydrogen fluoride"
  },
  {
   "product": "NC1=CC/C1=C(\\F)CO",
   "barrier": 141,
   "reaction_energy": -36,
   "error": 3,
   "type": "ring closure (ring of 4)"
  },
  {
   "product": "C=CC(N)C#CF.C=O",
   "barrier": 275,
   "reaction_energy": 195,
   "error": 3,
   "type": "loss of formaldehyde"
  }
 ]
}
{
 "reactant": "CC1=C2CC2CNN1C#N",
 "reactions_kj_mol": [
  {
   "product": "C/C(=N\\C#N)C1=CC1.C=N",
   "barrier": 170,
   "reaction_energy": 60,
   "error": 3,
   "type": "retro-[4+2] cycloaddition"
  },
  {
   "product": "C/C(N=C=N)=C1\\CC1C=N",
   "barrier": 278,
   "reaction_energy": -89,
   "error": 3
  }
 ]
}
{
 "reactant": "C#C/C(Br)=C/O.C=C(O)B(C)O",
 "reactions_kj_mol": [
  {
   "product": "CB(O)[C@@]1(O)CC=C=C(Br)[C@@H]1O",
   "barrier": 104,
   "reaction_energy": -28,
   "error": 4,
   "type": "[4+2] cycloaddition"
  },
  {
   "product": "C=C(O)B(C)OC(=C)/C(Br)=C/O",
   "barrier": 234,
   "reaction_energy": -114,
   "error": 4,
   "type": "addition"
  },
  {
   "product": "C=C(OC(=C)/C(Br)=C/O)B(C)O",
   "barrier": 243,
   "reaction_energy": -130,
   "error": 4,
   "type": "addition"
  },
  {
   "product": "C=C(OC=C=C(Br)CO)B(C)O",
   "barrier": 279,
   "reaction_energy": -29,
   "error": 4,
   "type": "addition"
  }
 ]
}
{
 "reactant": "C[C@@H]1CC(=C=O)[C@@H]1OF",
 "reactions_kj_mol": [
  {
   "product": "C[C@@H]1CC(=C=O)O[C@@H]1F",
   "barrier": 97,
   "reaction_energy": -359,
   "error": 3
  },
  {
   "product": "C[C@@H]1C[C@]1(C=O)C(=O)F",
   "barrier": 116,
   "reaction_energy": -443,
   "error": 9
  },
  {
   "product": "C[C@@H]1CC(=C=O)[C@H](F)O1",
   "barrier": 121,
   "reaction_energy": -403,
   "error": 3
  },
  {
   "product": "CCCC(=C=O)C(=O)F",
   "barrier": 142,
   "reaction_energy": -475,
   "error": 9
  },
  {
   "product": "CC1CC(=C=O)C1=O.F",
   "barrier": 157,
   "reaction_energy": -353,
   "error": 9,
   "type": "loss of hydrogen fluoride"
  }
 ]
}
{
 "reactant": "C/N=C/C(C)N.N#C[C@@H]1N[C@H]1S",
 "reactions_kj_mol": [
  {
   "product": "C=N[C@H](C(=N)[C@@H]1N[C@H]1S)[C@H](C)N",
   "barrier": 169,
   "reaction_energy": -45,
   "error": 4,
   "type": "addition"
  }
 ]
}
{
 "reactant": "C/C(O)=C1\\C=C(CF)C1",
 "reactions_kj_mol": [
  {
   "product": "C=C(C=C=C(C)O)CF",
   "barrier": 188,
   "reaction_energy": 21,
   "error": 3,
   "type": "ring opening"
  }
 ]
}